[4+2] cycloaddition: 6 computed examples (gas phase, no zero-point energy; relative to the pair in contact; machine-learned potential, ±3 kJ/mol)

reaction energy, barrier in kJ/mol
- O=[N+]=O.c1ccccc1 → O=[N+]1O[C@H]2C=C[C@@H]1C=C2: 4, 41
- Fc1ccccc1.O=[N+]=O → O=[N+]1O[C@@H]2C=C[C@H]1C(F)=C2: 33, 58
- C=[NH2+].ClCc1ccccc1 → ClCC1=C[C@@H]2C=C[C@H]1C[NH2+]2: 4, 72
- C=[NH2+].[SiH3]c1ccccc1 → [SiH3]C1=C[C@@H]2C=C[C@H]1[NH2+]C2: 15, 79
- C=[NH2+].c1ccc(C2CC2)cc1 → C1=C[C@@H]2[NH2+]C[C@H]1C=C2C1CC1: 26, 86
- CC#[O+].FC(F)(F)c1ccccc1 → CC1=[O+][C@]2(C(F)(F)F)C=C[C@H]1C=C2: 73, 97